Calculated relative energies of isomers, kcal/mol (gas phase, electronic energies; best shapes found; ±0.7 kcal/mol)

isomer,energy
COP(C)(=O)OC(C)CCF,0
COP(=O)(OC)C(C)CCF,7
COP(O)(OC)=C(C)CCF,49
COP1(O)(C(C)CCF)CO1,59
COP1(O)(OC)C(C)C1CF,67

---

isomer,energy
N=C=C1CCOC=C1N,0
N=C1NC2=COCCC12,3
N=C1[C@@H]2CCO[C@H]1C2=N,11
NC1=COCCC12C=N2,16

---

isomer,energy
C=C(C=O)C(C)C(=O)F,0
C/C=C1/CC1OC(=O)F,28
CC(OC(=O)F)C1=CC1,40

---

isomer,energy
CC1[SiH2]N=C(OCCl)N=C1N,0
CC1[SiH2]N=C(OCCl)NC1=N,1
CC1[SiH2]NC(OCCl)=NC1=N,1
CC(C#N)[SiH2]/N=C(\N)OCCl,1
CC[SiH2]/N=C(\NC#N)OCCl,20
CC[SiH2]/N=C(\N=C=N)OCCl,25
CC1=C([NH-])[NH2+]C(OCCl)=N[SiH2]1,53

---

isomer,energy
C/C=N/[C@]1(C)S[C@@H]1O,0
C=C/N=C(\C)C(O)S,3
C=CN[C@]1(C)S[C@@H]1O,6
C[C@]1([C@H](O)S)CC=N1,10
C=C/[NH+]=C(\C)C(O)[S-],18

---

isomer,energy
CC1=CC(=O)OCC([SiH3])O1,0
C=C([SiH3])O/C(C)=C/C(=O)O,1
CC1=C[C@]2(O)OC[C@H](O1)[SiH2]2,14
CC(=C=C=O)OC([SiH3])CO,35
CC1=C=C(O)OCC([SiH3])O1,45
CC#CC(O)OCC(=O)[SiH3],45
C[C@H](C#CO)O[C@H]([SiH3])C=O,57

---

isomer,energy
C/C=[O+]\COC,0
C[O+]1CCOC1,4
CC1OC[O+]1C,17

---

isomer,energy
COCCC(C)N[N+](=O)[O-],0
COCCC(C)/N=[N+](\[O-])O,10
COCCC(C)O[N+](=N)[O-],14

---

isomer,energy
C#CCC(C)=C=O,0
C=C1C=C(C)[C]O1,13
CC#COC1=CC1,60

---

isomer,energy
C=CCCCC(=O)SCC,0
CCS/C=C\CCC(C)=O,5
C=C1CCCC(SCC)O1,7
C=C1CCC(CSCC)O1,7
C=C=CCCC(O)SCC,33
C#CCCCC(O)SCC,33